Ring closure (ring of 5): 6 computed examples (electronic energies, gas phase; from a machine-learned potential)

(barrier; kcal/mol)
N#Cc1ccc(/C=C/N=[N+]=[N-])cc1 | N#Cc1ccc(C2C=NN=N2)cc1 | 30.6 ± 0.9
[N-]=[N+]=N/C=C/CC(=O)O | O=C(O)CC1C=NN=N1 | 32.5 ± 0.6
N#CC/C=C/N=[N+]=[N-] | N#CCC1C=NN=N1 | 34.0 ± 0.6
[N-]=[N+]=N/C=C\C=O | O=CC1C=NN=N1 | 34.1 ± 0.5
CC(=O)O/C=C\N=[N+]=[N-] | CC(=O)OC1C=NN=N1 | 40.0 ± 0.6
[N-]=[N+]=N/C=C\F | FC1C=NN=N1 | 41.8 ± 0.4